[1,4] shift of a group, calculated (electronic energies, gas phase; closed-shell steps only; ±0.5 kcal/mol)

(barrier; kcal/mol)
- CCBC1C2CN1C2 → C=[N+]1CC2[BH-](CC)C21: 37.5
- C=N/C(O)=C\C[SiH3] → C=C/C(O)=[N+](/[CH2-])[SiH3]: 31.7
- NC1(C2CO2)CC1 → [O-]C1C[NH2+]C12CC2: 72.3
- CCC(F)(CN)SCCO → CCC(F)([S-])C[NH2+]CCO: 66.9